Calculated reactions, lowest barriers found (electronic energies, gas phase; relative to separate molecules; ±0.8 kcal/mol)

product, barrier, reaction energy (kcal/mol)

FC1C=NOC1.N/C(Cl)=C(\F)Cl
N=C(Cl)[C@](F)(Cl)[C@@H]1NOC[C@H]1F	27	-20  (addition)
N=C(Cl)[C@](F)(Cl)N1C[C@H](F)CO1	32	-19  (addition)
N[C@](Cl)([C@@H](F)Cl)N1C=C(F)CO1	44	-6  (addition)